Easiest reactions found, calculated (gas phase, no zero-point energy; products apart; closed-shell steps only; machine-learned potential, ±3 kJ/mol)

Start: C[C@]1(N)CNO[C@@]1(C)N

| product | barrier (kJ/mol) | reaction energy (kJ/mol) |
|---|---|---|
| CC(=N)C(C)(N)CNO | 241 | 50 |
| C=C1ONCC1(C)N.N | 309 | 91 |
| C[C@]1(N)[C@@H](N)O[C@@]1(C)N | 316 | -113 |